[1,3] hydrogen shift: 10 computed examples (gas phase, electronic energies; closed-shell steps only; from a machine-learned potential, ±0.6 kcal/mol)

(reaction energy, barrier; kcal/mol)
C[B-]1(SC(=[NH2+])C(N)=O)CCC1=O → C[B-]1(SC(=[NH2+])C(=N)O)CCC1=O: 10.4, 52.2
CC1(F)NCCC1=O → CC1(F)NCC=C1O: 10.8, 77.7
C=COC(C)C(=O)CCl → C=COC(C)/C(O)=C\Cl: 10.0, 68.9
CC(C)(O)C(=N)S → CC(C)(O)C(N)=S: -11.6, 30.9
C[SiH2][SiH]1N=C(N)C(S)=C1Br → C[SiH-][SiH]1NC(=[NH2+])C(S)=C1Br: 35.5, 56.4
CC=C=N/C(C)=C\ON → C=C/C=N\C(C)=C/ON: -6.7, 79.0
C=NC(C)(S)NC → C=NC(C)([S-])[NH2+]C: 11.3, 24.8
CC1=CCN=C1S → CC1=CCNC1=S: -11.2, 31.1
CB/C(=C/C)C(O)=C=CO → CBC(=C/C)/C(O)=C\C=O: -27.9, 37.1
NCC/C=N/CN → NC/C=C/NCN: 3.0, 69.3